Reactions found by calculation (gas phase, electronic energies; products apart; from a machine-learned potential, ±0.03 eV)

O=C1C/C(=C(\O)[SH:1])C1=[O:2] → O=C1CC(C(O)=[S:1])=C1[OH:2] ([1,5] hydrogen shift): broken S1–H3; formed O2–H3; Ea = 0.13 eV, ΔE -0.43 eV

O=C1C/[C:1](=C(\O)[SH:2])C1=O → O=C1C[CH:1](C(O)=[S:2])C1=O ([1,3] hydrogen shift): broken S2–H3; formed C1–H3; Ea = 2.05 eV, ΔE -0.30 eV

O=C1C/C(=[C:1](\[OH:2])[SH:3])C1=O → O=C1CC(=[C:1]=[O:2])C1=O.[SH2:3] (loss of hydrogen sulfide): broken C1–S3, O2–H4; formed S3–H4; Ea = 2.07 eV, ΔE +0.69 eV

O=C1C/C(=[C:1](\[OH:2])[SH:3])C1=O → O=C1CC(=[C:1]=[S:3])C1=O.[OH2:2] (loss of water): broken C1–O2, S3–H4; formed O2–H4; Ea = 2.11 eV, ΔE +0.79 eV